Computed reactions, easiest found (electronic energies, gas phase; reactants and products apart; closed-shell steps only)

**CN/C(C)=C(/C)SC=N**

| product | reaction energy (kcal/mol) | barrier (kcal/mol) | kind |
|---|---|---|---|
| C#N.C/[NH+]=C(\C)C(C)[S-] | 23.3 ± 0.6 | 35.5 ± 0.6 | loss of hydrogen cyanide |
| C#N.CNC(C)C(C)=S | 14.9 ± 0.6 | 41.5 ± 0.6 | loss of hydrogen cyanide |
| C/N=C(\C)C(C)=S.C=N | 24.7 ± 0.6 | 58.9 ± 0.6 |  |
| C=C([S-])/C(C)=[NH+]/C.C=N | 34.3 ± 0.6 | 67.2 ± 0.7 |  |
| C=C=C(C)NC.N=CS | 41.6 ± 0.6 | 84.1 ± 0.6 |  |
| C.CN=C=C(C)SC=N | 28.6 ± 0.6 | 107.4 ± 0.6 | loss of methane |

**O=C(O)CCC(=O)/C=C\O**

| product | reaction energy (kcal/mol) | barrier (kcal/mol) | kind |
|---|---|---|---|
| O=C/C=C(\O)CCC(=O)O | 1.8 ± 0.4 | 4.9 ± 0.4 | [1,5] hydrogen shift |
| O=C/C=C(/O)CCC(=O)O | 11.1 ± 0.4 | 43.5 ± 0.4 |  |
| O=C1CCC(O)(/C=C\O)O1 | 12.0 ± 0.4 | 46.6 ± 0.4 |  |
| O/C=C\C1=CCC(O)(O)O1 | 24.2 ± 0.4 | 50.8 ± 0.4 |  |
| O/C=C\C1(O)CC=C(O)O1 | 33.9 ± 0.4 | 53.5 ± 0.4 |  |
| O=CCC1(O)CCC(=O)O1 | 2.0 ± 0.4 | 56.5 ± 0.4 |  |
| O=C(O)C/C=C(O)/C=C\O | 13.4 ± 0.4 | 71.7 ± 0.4 | [1,3] hydrogen shift |
| OC=C=C1CCC(O)(O)O1 | 46.7 ± 0.4 | 80.3 ± 0.4 |  |
| CCC(=O)/C=C\O.O=C=O | -4.0 ± 0.4 | 87.2 ± 0.4 | loss of carbon dioxide |

**N#CC(O)Cc1ccc(C(F)(F)F)cc1**

| product | reaction energy (kcal/mol) | barrier (kcal/mol) | kind |
|---|---|---|---|
| C=C1C=CC(C(F)(F)F)=CC1.N#CC=O | 51.8 ± 1.1 | 61.1 ± 1.1 |  |
| C=C1C=CC(C(F)(F)F)=CC1N=C=CO | 66.0 ± 1.1 | 72.1 ± 1.1 | [3,3] sigmatropic shift |
| N#C[C@H]1CC2=CC=C(C(F)(F)F)C[C@@H]2O1 | 22.5 ± 1.1 | 84.5 ± 1.1 |  |
| Cc1ccc(C(F)(F)F)cc1.N#CC=O | 20.5 ± 1.1 | 94.9 ± 1.1 |  |

**C=CC(C)=O.O=[O+][O-]**

| product | reaction energy (kcal/mol) | barrier (kcal/mol) | kind |
|---|---|---|---|
| CC(=O)C1COOO1 | -53.7 ± 0.3 | 2.4 ± 0.5 | [3+2] cycloaddition |
| CC(=O)/C=C/OOO | -47.1 ± 0.3 | 34.2 ± 2.0 | addition |

**COC(=O)/C=C/C(=O)CB(O)O**

| product | reaction energy (kcal/mol) | barrier (kcal/mol) | kind |
|---|---|---|---|
| C=C(O)/C=C/C(=O)OC.O=BO | 37.0 ± 0.8 | 37.5 ± 0.8 |  |
| COC(=O)/C=C/C(O)=C/B(O)O | 1.6 ± 0.8 | 64.8 ± 0.8 | [1,3] hydrogen shift |
| COC(=O)CC1OB(O)CC1=O | -2.4 ± 0.8 | 67.2 ± 0.8 |  |
| CO.O=C=C=CC(=O)CB(O)O | 62.5 ± 0.8 | 89.2 ± 0.8 | loss of methanol |

**C[C@H]1ON=CS[C@@]1(C)S**

| product | reaction energy (kcal/mol) | barrier (kcal/mol) | kind |
|---|---|---|---|
| CC1ON=C[SH+]C1(C)[S-] | 47.7 ± 0.6 | 50.4 ± 0.6 | [1,3] hydrogen shift |
| CC(=O)C(C)(S)SC=N | -27.0 ± 0.6 | 58.5 ± 2.1 |  |
| C=CC(C)(S)SCN=O | 31.7 ± 0.6 | 64.4 ± 0.6 |  |
| C=CC(C)(S)S/C=N\O | 14.0 ± 0.6 | 68.7 ± 0.6 |  |
| C[C@H]1OC(=N)S[C@@]1(C)S | -38.8 ± 0.6 | 86.0 ± 0.7 |  |